Ring opening, calculated (gas phase, electronic energies; closed-shell steps only)

(barrier; kcal/mol)
CON1[C@@H](C)[C@@H]1F → C/C=[N+](/[CH-]F)OC: 39.6 ± 0.6
CC(C)[C@@H](C)[C@@H]1CN1 → [CH2-]/[NH+]=C/C(C)C(C)C: 48.0 ± 0.6
CN1C=NO1 → C/N=C/N=O: 23.4 ± 2.0
CC(=O)C1=COC1CN → CC(=O)/C(C=O)=C\CN: 24.3 ± 0.7
CC1NSS1 → C/C=[NH+]\S[S-]: 25.5 ± 2.0
C[C@@H]1CON[C@]12CN2 → [CH2-]/[NH+]=C1\NOCC1C: 50.2 ± 0.7